Calculated reactions, lowest barriers found (gas phase, no zero-point energy; relative to separate molecules; products apart, ions in contact; closed-shell steps only; machine-learned potential)

CC(=O)CCC(N)C#N

| product | reaction energy (kcal/mol) | barrier (kcal/mol) | kind |
|---|---|---|---|
| CC1(O)CCC(N)=C=N1 | 45.4 ± 0.6 | 64.4 ± 0.6 |  |
| C=C(O)CCC(N)C#N | 11.6 ± 0.6 | 69.3 ± 0.6 | [1,3] hydrogen shift |
| CC1=CCC(N)C(=N)O1 | 4.2 ± 0.6 | 74.9 ± 0.7 |  |

* * *

C/N=C/N1CO1.O=C=CNS

| product | reaction energy (kcal/mol) | barrier (kcal/mol) | kind |
|---|---|---|---|
| C/N=C/[N-]CO.O=C=CN=[SH+] | -16.1 ± 2.1 | 27.7 ± 2.2 |  |

* * *

CC(=S)n1ccnc1.O/C(F)=C/CS

| product | reaction energy (kcal/mol) | barrier (kcal/mol) | kind |
|---|---|---|---|
| CC(=S)N1C=N[C@H]([C@H](CS)C(=O)F)C1 | -34.4 ± 1.0 | 29.4 ± 1.0 | addition |
| CC(=S)N1[C@H]2N=C[C@@H]1[C@@](O)(F)[C@H]2CS | -16.3 ± 1.0 | 33.0 ± 1.0 | [4+2] cycloaddition |

* * *

CC(C)(N)C#N

| product | reaction energy (kcal/mol) | barrier (kcal/mol) | kind |
|---|---|---|---|
| C=C(C)C#N.N | 16.2 ± 0.4 | 74.4 ± 0.4 | loss of ammonia |
| CC(=N)C(C)=N | 8.0 ± 0.4 | 80.2 ± 0.5 |  |
| CC1(C)N=C1N | 29.5 ± 0.4 | 91.8 ± 2.0 |  |
| CC1(N)CC1=N | 41.1 ± 0.4 | 115.2 ± 0.4 |  |

* * *

CC(C)N1NC1(C)CF

| product | reaction energy (kcal/mol) | barrier (kcal/mol) | kind |
|---|---|---|---|
| C[C-](CF)[N+](=N)C(C)C | 8.0 ± 0.6 | 42.5 ± 0.6 | ring opening |
| C/C(=N\C(C)C)NCF | -37.0 ± 0.6 | 57.2 ± 2.1 |  |
| C=C(CF)NNC(C)C | -4.3 ± 0.6 | 74.6 ± 0.6 |  |

* * *

C1=CCCPC=1

| product | reaction energy (kcal/mol) | barrier (kcal/mol) | kind |
|---|---|---|---|
| C#CC=C.C=P | 28.7 ± 0.4 | 39.6 ± 0.4 | retro-[4+2] cycloaddition |
| C#CC1CCP1 | -1.2 ± 0.4 | 44.5 ± 2.1 | [1,3] shift of a group |
| C#CC=P.C=C | 27.9 ± 0.4 | 44.7 ± 0.4 | retro-[4+2] cycloaddition |
| C1=C2CP2CC1 | 0.0 ± 0.4 | 49.8 ± 0.5 |  |
| C=C=CCC=P | 3.5 ± 0.4 | 58.1 ± 0.4 |  |
| C1=CCCP=C1 | -36.9 ± 0.4 | 63.0 ± 2.0 | [1,3] hydrogen shift |

* * *

NC1=C(CCl)NO1

| product | reaction energy (kcal/mol) | barrier (kcal/mol) | kind |
|---|---|---|---|
| N=C(CCl)C(N)=O | -78.4 ± 0.5 | 13.3 ± 0.5 | ring opening |
| C=C1NOC1=N.Cl | 5.5 ± 0.5 | 19.2 ± 0.5 | loss of hydrogen chloride |
| C=C1NOC1(N)Cl | -2.0 ± 0.5 | 21.3 ± 0.5 | [1,3] shift of a group |

* * *

C=C(CO)/N=C\Br

| product | reaction energy (kcal/mol) | barrier (kcal/mol) | kind |
|---|---|---|---|
| Br.C=C1COC=N1 | -2.6 ± 0.5 | 29.8 ± 0.6 | loss of hydrogen bromide |